Addition, calculated (gas phase, electronic energies; relative to separate molecules; closed-shell steps only)

(barrier, reaction energy; eV)
C=CC(=C)C=N.CC1(F)CC1 → C/C(C=N)=C\C[C@H]1C[C@@]1(C)F: 2.58 ± 0.09, -1.17 ± 0.03
C/C=C(\Br)CF.CC(=O)CP → C/C(=C/P)O[C@H](C)[C@@H](Br)CF: 1.94 ± 0.03, -0.09 ± 0.03
C/C=C/CCCl.P/C=C(/Cl)CS → CC[C@H](CCCl)[C@@](Cl)(C=P)CS: 1.42 ± 0.04, -0.80 ± 0.04
C/C=C/CCCl.P/C=C(/Cl)CS → C[C@H](CCCCl)[C@H](P)/C(Cl)=C\S: 1.68 ± 0.04, -0.90 ± 0.04
CC(C)/C=C/P.S=C/C(Br)=C\Cl → CC(C)[C@H](C=P)[C@@](Br)(C=S)CCl: 0.79 ± 0.09, -1.13 ± 0.04
N=C1NOCS1.N=CCN=N → N=CCN(N)NC1=NOCS1: 1.10 ± 0.03, -0.15 ± 0.03